Loss of hydrogen: 6 computed examples (gas phase, no zero-point energy; products apart; closed-shell steps only; ±0.02 eV)

(reaction energy; eV)
- CC1(C)CC(O)=C(O)C1 → CC1(C)C=C(O)C(O)=C1.[H][H]: 1.37
- C/C(=C/O)C(C)P → C/C(P)=C(\C)C=O.[H][H]: 1.05
- BCC(C)=N → N=C1CBC1.[H][H]: 1.49
- CCCC(S)C[SiH3] → CCCC(=S)C[SiH3].[H][H]: 1.22
- [BH3-][NH2+]CC(=O)O → BNCC(=O)O.[H][H]: -0.04
- CC[C@H](O)C[C@@H](C)[SiH3] → CC[C@H]1C[C@@H](C)[SiH2]O1.[H][H]: -0.52